[1,5] hydrogen shift, calculated (gas phase, no zero-point energy; closed-shell steps only; from a machine-learned potential, ±0.7 kcal/mol)

(barrier, reaction energy; kcal/mol)
[O-]CC(Cl)c1ccc(F)cc1 | OCC(Cl)c1[c-]cc(F)cc1 | 12.0 | 11.1
COC(Cl)C[O-] | [CH2-]OC(Cl)CO | 28.0 | 25.6
C/C=C(/C)C(C(=O)Cl)=C(C)C | C=C(C)C(/C(C)=C\C)=C(\O)Cl | 38.6 | 18.1
C/C=C(/C)C(C(=O)Cl)=C(C)C | C=C/C(C)=C(/C(=O)Cl)C(C)C | 43.8 | 4.4
CCC1PC=NC=C1C | C=C1C=NCPC1CC | 59.5 | 2.2
CNC=C=C(C)CCO | C=C(/[C-]=C\[NH2+]C)CCO | 61.5 | 50.2